Calculated reactions, lowest barriers found (gas phase, electronic energies; ±3 kJ/mol)

reaction, barrier, reaction energy (kJ/mol)
CCCCCC/N=C/N >> CCCCCCNC=N  210  1